Isomers, calculated energies in eV (gas phase, no zero-point energy; best shapes found; ±0.03 eV)

isomer,energy
CC[C@@]1(S)CCC[C@H]1C,0.00
CCCC(C)C(=S)CC,0.44
CCCCCC(=S)CC,0.51

---

isomer,energy
COC(CN(C)C)NN,0.00
CONC(N)CN(C)C,0.47
CO[C-](C[NH+](C)C)NN,2.77